Easiest reactions found, calculated (gas phase, electronic energies; reactants and products apart; closed-shell steps only; from a machine-learned potential)

CC1(C#N)CSC=N1
1. CC1(C#N)CS[C]N1; barrier 301 ± 2 kJ/mol, energy change 114 ± 2 kJ/mol  ([1,2] hydrogen shift)
2. C/C(CC#N)=N/C=S; barrier 340 ± 2 kJ/mol, energy change 59 ± 2 kJ/mol
3. CC/C(C#N)=N\C=S; barrier 347 ± 3 kJ/mol, energy change 82 ± 2 kJ/mol
4. C[C@@]12N=CS[C@@H]1C2=N; barrier 444 ± 2 kJ/mol, energy change 150 ± 2 kJ/mol


FC[C@@H]1O[C@H]1CCl
1. FC[C@@H]1OC[C@H]1Cl; barrier 252 ± 2 kJ/mol, energy change -6 ± 2 kJ/mol
2. O=C(CF)CCCl; barrier 262 ± 9 kJ/mol, energy change -101 ± 2 kJ/mol
3. FC/C=[O+]\[CH-]CCl; barrier 265 ± 9 kJ/mol, energy change 176 ± 2 kJ/mol  (ring opening)
4. O=C(CCl)CCF; barrier 269 ± 9 kJ/mol, energy change -100 ± 2 kJ/mol
5. OC(/C=C/F)CCl; barrier 271 ± 2 kJ/mol, energy change -46 ± 2 kJ/mol
6. OC(/C=C\Cl)CF; barrier 274 ± 2 kJ/mol, energy change -39 ± 2 kJ/mol
7. C=C1OC1CF.Cl; barrier 319 ± 2 kJ/mol, energy change 102 ± 2 kJ/mol  (loss of hydrogen chloride)
8. C=C1OC1CCl.F; barrier 321 ± 2 kJ/mol, energy change 76 ± 2 kJ/mol  (loss of hydrogen fluoride)


CC(=O)O.CC(C)C1CO1
1. COC(OC(C)=O)C(C)C; barrier 241 ± 2 kJ/mol, energy change -93 ± 2 kJ/mol
2. CC(=O)OC(CO)C(C)C; barrier 267 ± 2 kJ/mol, energy change -111 ± 2 kJ/mol
3. CC(=O)C(OCO)C(C)C; barrier 377 ± 2 kJ/mol, energy change -45 ± 2 kJ/mol